Lowest calculated barriers found (electronic energies, gas phase; reactants and products apart; closed-shell steps only; from a machine-learned potential)

NSC1=CC1=O.OC(F)[SiH3]
1. NSC1=C(O[SiH2]C(O)F)C1; barrier 34 ± 1 kcal/mol, ΔE = -32 ± 1 kcal/mol
2. NS[C@@H]1C=C1O[SiH2][C@@H](O)F; barrier 36 ± 1 kcal/mol, ΔE = -30 ± 1 kcal/mol

* * *

CC1(Cl)N=CCO[SiH2]1
1. CC1=NC=CO[SiH2]1.Cl; barrier 37 ± 1 kcal/mol, ΔE = 10 ± 1 kcal/mol
2. C=C1N=CCO[SiH2]1.Cl; barrier 40 ± 1 kcal/mol, ΔE = 16 ± 1 kcal/mol
3. CC1=[SiH]OCC=N1.Cl; barrier 50 ± 1 kcal/mol, ΔE = 37 ± 1 kcal/mol
4. C=C/[N+]([SiH2][O-])=C(/C)Cl; barrier 52 ± 1 kcal/mol, ΔE = 11 ± 1 kcal/mol
5. C=C(Cl)[SiH2]OCC=N; barrier 66 ± 1 kcal/mol, ΔE = 12 ± 1 kcal/mol

* * *

CC/C(=C/O)SC(N)=O
1. CCC(=S)CO.N=C=O; barrier 52 ± 1 kcal/mol, ΔE = 19 ± 1 kcal/mol
2. CC/C(S)=C/O.N=C=O; barrier 53 ± 1 kcal/mol, ΔE = 17 ± 1 kcal/mol

* * *

N#CC(=O)C1CCCOC1
1. C1=CCOCC1.N=C=C=O; barrier 73 ± 1 kcal/mol, ΔE = 68 ± 1 kcal/mol
2. N#C/C(O)=C1/CCCOC1; barrier 75 ± 1 kcal/mol, ΔE = 5 ± 1 kcal/mol
3. C=CCC(CO)C(=O)C#N; barrier 82 ± 1 kcal/mol, ΔE = 14 ± 1 kcal/mol
4. CCCC(C=O)C(=O)C#N; barrier 94 ± 2 kcal/mol, ΔE = 3 ± 1 kcal/mol
5. [O-]C1=C=[NH+][C@@H]2COC[C@H]1C2; barrier 97 ± 2 kcal/mol, ΔE = 41 ± 1 kcal/mol

* * *

CO/C=C(/CF)NS
1. C=C(NS)C(F)OC; barrier 53 ± 1 kcal/mol, ΔE = -9 ± 1 kcal/mol
2. C[NH+](S)/C(=C\[O-])CF; barrier 53 ± 2 kcal/mol, ΔE = 12 ± 1 kcal/mol

* * *

F[C@@H](CCl)O[C@@H](Cl)OCCl
1. Cl/C=C\OC(Cl)OCCl.F; barrier 61 ± 1 kcal/mol, ΔE = 21 ± 1 kcal/mol
2. Cl/C=C/OC(Cl)OCCl.F; barrier 62 ± 1 kcal/mol, ΔE = 22 ± 1 kcal/mol
3. F[C@@H](Cl)CO[C@@H](Cl)OCCl; barrier 72 ± 1 kcal/mol, ΔE = 7 ± 1 kcal/mol
4. F/C=C/Cl.OC(Cl)OCCl; barrier 76 ± 1 kcal/mol, ΔE = 24 ± 1 kcal/mol
5. C=C(F)OC(Cl)OCCl.Cl; barrier 77 ± 1 kcal/mol, ΔE = 21 ± 1 kcal/mol
6. F/C=C\Cl.OC(Cl)OCCl; barrier 77 ± 1 kcal/mol, ΔE = 23 ± 1 kcal/mol
7. FC(CCl)OCCl.O=CCl; barrier 79 ± 1 kcal/mol, ΔE = 5 ± 1 kcal/mol
8. ClCOCCl.O=C(F)CCl; barrier 81 ± 1 kcal/mol, ΔE = 1 ± 1 kcal/mol

* * *

OC1=C[C@@H]2O[C@@H]2CC1
1. OC1=CCC(O)C=C1; barrier 40 ± 1 kcal/mol, ΔE = -10 ± 1 kcal/mol
2. O=C1CC=C(O)CC1; barrier 45 ± 2 kcal/mol, ΔE = -23 ± 1 kcal/mol
3. O=CC1C=C(O)CC1; barrier 52 ± 1 kcal/mol, ΔE = -14 ± 1 kcal/mol
4. C=CO/C=C\C(=C)O; barrier 58 ± 1 kcal/mol, ΔE = 16 ± 1 kcal/mol
5. O=C1C=CC(O)CC1; barrier 60 ± 1 kcal/mol, ΔE = -21 ± 1 kcal/mol
6. O=C1CC[C@H]2O[C@H]2C1; barrier 61 ± 1 kcal/mol, ΔE = -9 ± 1 kcal/mol
7. O=C1C=C(O)CCC1; barrier 64 ± 2 kcal/mol, ΔE = -31 ± 1 kcal/mol

* * *

C[NH+]1N[BH-]1C=O
1. CNBNC=O; barrier 49 ± 2 kcal/mol, ΔE = -77 ± 1 kcal/mol
2. C[NH+]1[BH-]2C(O)N21; barrier 59 ± 1 kcal/mol, ΔE = 20 ± 1 kcal/mol
3. C=[NH+][BH-](N)C=O; barrier 59 ± 2 kcal/mol, ΔE = -27 ± 1 kcal/mol
4. C[NH+]1[BH2-]C(=O)N1; barrier 70 ± 1 kcal/mol, ΔE = 2 ± 1 kcal/mol